Lowest calculated barriers found (electronic energies, gas phase; reactants and products apart; closed-shell steps only; from a machine-learned potential, ±0.7 kcal/mol)

reaction, barrier, reaction energy (kcal/mol)
CCP/C(CO)=C(\O)OC>>CC.COC(=O)C(=P)CO  48.0  3.2
CCP/C(CO)=C(\O)OC>>CCPC(COC)=C(O)O  75.0  -4.1
C=C[C@@H]1CN2C[C@@H]1N(C)S2>>C=CC1CN2[CH-]C1[NH+](C)S2  77.7  62.0
C=C[C@@H]1CN2C[C@@H]1N(C)S2>>C[C@@H]1CN2SN3C[C@@H]1[C@@H]2C3  92.1  -20.2
CC1(N)OP1.CO/N=C(/N)O>>CO/N=C(\O)NPC(C)(N)O  39.0  -24.3
CC1(N)OP1.CO/N=C(/N)O>>CO/N=C(\O)NPOC(C)N  48.5  -34.6
CO[C@@H](CN)[C@@H](O)Br>>Br.COC(C=O)CN  30.6  15.1
CO[C@@H](CN)[C@@H](O)Br>>COC(Br)(C=O)CN.[H][H]  82.4  27.6
CO[C@@H](CN)[C@@H](O)Br>>C=N.COCC(O)Br  111.7  25.1